Computed reactions and their energies (electronic energies, gas phase; reactants and products apart; closed-shell steps only; ±0.03 eV)

C[NH2:3].C[O:2][C:1](=O)C1CN1 → C[NH:3][C:1](=O)C1CN1.C[OH:2] (exchange): broken C1–O2, N3–H4; formed C1–N3, O2–H4; ΔE -0.10 eV

CO[C:1](C1CN1)=[O:2].C[NH2:3] → CO[C@@:1]([C@H]1CN1)([OH:2])[NH:3]C (addition): broken N3–H4; formed C1–N3, O2–H4; ΔE +0.10 eV

COC(=O)[CH:2]1C[NH:1]1.C[NH2:3] → COC(=O)[CH:2](C[NH2:1])[NH:3]C (two become one): broken N1–C2, N3–H4; formed N1–H4, C2–N3; ΔE -1.25 eV

CO[C:1](C1CN1)=[O:2].N[CH3:3] → CO[C@:1]([C@H]1CN1)([OH:2])[CH2:3]N (addition): broken C3–H4; formed C1–C3, O2–H4; ΔE -0.05 eV

---

C[C@H]1CC[CH2:1][CH2:2][N:3](C)[C@H]1F → C[C@@H](CC[CH:1]=[CH2:2])[C@H](F)[NH:3]C (rearrangement): broken C1–H4, C2–N3; formed N3–H4; ΔE +0.53 eV

C[C@H]1CC[CH2:1][CH2:2][N:3]([CH3:4])[C@H]1F → C[C@H]1CC[CH2:1][CH:2]=[N:3][C@H]1F.[CH4:4] (loss of methane): broken C1–H5, C2–H6, N3–C4; formed C1–H6, C4–H5; ΔE +0.39 eV

---

CC(C)(C1CN1)[CH3:1].C[BH:2]C → CC(C)(C1CN1)[CH2:1][B:2](C)C.[H:3][H:4] (exchange): broken C1–H3, B2–H4; formed C1–B2, H3–H4; ΔE +0.25 eV